Calculated reactions, lowest barriers found (gas phase, no zero-point energy; reactants and products apart)

product, reaction energy, barrier (kJ/mol)

# CC1CCC(=O)C(=O)S1
CC1CCC(=O)S1.[C-]#[O+]	-26 ± 3	162 ± 3  (loss of carbon monoxide)
C=CCCC(=O)C(O)=S	70 ± 3	243 ± 3
CC(=S)CCC(=O)C=O	78 ± 3	251 ± 3
CC(=S)CCC(O)=C=O	168 ± 3	268 ± 3
C/C=C/CC(=O)C(O)=S	62 ± 3	273 ± 3
CC1CC=C(O)C(=O)S1	-14 ± 3	279 ± 3  ([1,3] hydrogen shift)
C=CCCC(=O)C(=O)S	63 ± 3	290 ± 3

# C=CC(OC(=O)O)SNN
C=CC(S)OC(=O)O.N=N	60 ± 3	144 ± 3
C=CC1OC(O)(O)N(N)S1	32 ± 3	189 ± 3
C=CC(O)SNN.O=C=O	-9 ± 3	193 ± 3  (loss of carbon dioxide)
C=CC(O)SNNC(=O)O	-23 ± 3	222 ± 3
NNSC1CCOC(=O)O1	-17 ± 3	311 ± 3
O=C(O)OC1CCNNS1	-67 ± 3	364 ± 3

# O=CCC(=O)O.OC/N=C(/F)Br
O=CCC(=O)OC(F)(Br)NCO	-49 ± 4	76 ± 4  (addition)
O=C(O)CC(O)OC/N=C(/F)Br	-67 ± 4	158 ± 4  (addition)
O.O=CCC(=O)OC/N=C(/F)Br	-5 ± 4	179 ± 4

# CCC(=C=C(C)N)N(C)CO
C=O.CCC(/C=C(/C)N)=N/C	-2 ± 3	159 ± 3  (loss of formaldehyde)
C=O.CCC(=C=C(C)N)NC	81 ± 3	179 ± 3  (loss of formaldehyde)
C=C(N)C#CN(C)CO.CC	120 ± 3	377 ± 3  (loss of ethane)

# CNCC1(S)CCCC1=N
CNCC1([S-])CCCC1=[NH2+]	70 ± 3	85 ± 3  ([1,4] hydrogen shift)
CNC.N=C1CCCC1=S	97 ± 3	311 ± 3  (loss of dimethylamine)
CCCC(S)(C#N)CNC	12 ± 3	418 ± 3

# NC1NC(=S)O1
N=CN.O=C=S	-77 ± 2	64 ± 2  (retro-[2+2] cycloaddition)
N=C=S.NC=O	-34 ± 2	103 ± 2  (retro-[2+2] cycloaddition)